Computed reactions, easiest found (gas phase, electronic energies; products apart)

Reactions of NC(=O)CP

| product | barrier (kJ/mol) | reaction energy (kJ/mol) |
|---|---|---|
| NC1(O)CP1 | 181 ± 1 | +114 ± 2 |
| N=C(O)CP | 191 ± 1 | +47 ± 1 |
| N.O=C1CP1 | 237 ± 2 | +191 ± 2 |
| C=C(N)OP | 240 ± 1 | +90 ± 1 |
| N/C(O)=C\P | 261 ± 2 | +77 ± 1 |
| N.O=C=CP | 307 ± 1 | +140 ± 1 |
| NC1CPO1 | 349 ± 2 | +78 ± 2 |
| CP.N=C=O | 358 ± 2 | +64 ± 2 |
| C=P.NC=O | 383 ± 2 | +123 ± 1 |

Reactions of C/C(F)=C(\Cl)CC(=N)O

| product | barrier (kJ/mol) | reaction energy (kJ/mol) |
|---|---|---|
| C/C(F)=C(\Cl)CC(N)=O | 147 ± 3 | -46 ± 3 |
| C=C(Cl)C(C)F.N#CO | 258 ± 3 | +126 ± 3 |
| C=C(F)[C@]1(Cl)C[C@]1(N)O | 270 ± 3 | +118 ± 3 |
| C/C(F)=C(\Cl)CC#N.O | 277 ± 3 | +48 ± 3 |
| C=C=C(Cl)CC(=N)O.F | 320 ± 3 | +121 ± 3 |
| C[C@]1(F)OC(=N)C[C@H]1Cl | 323 ± 9 | -65 ± 3 |
| CC(F)=C=CC(=N)O.Cl | 327 ± 3 | +136 ± 3 |
| C[C@]1(F)NC(=O)C[C@H]1Cl | 339 ± 9 | -128 ± 3 |
| C/C(F)=C(/C)Cl.N=C=O | 351 ± 3 | +14 ± 3 |
| C[C@]1(F)N=C(O)C[C@H]1Cl | 395 ± 3 | -75 ± 3 |

Reactions of CCOB1OCS1

| product | barrier (kJ/mol) | reaction energy (kJ/mol) |
|---|---|---|
| C=O.CCOB=S | 203 ± 2 | +180 ± 2 |
| C=S.CCOB=O | 209 ± 2 | +163 ± 2 |
| C=C.OB1OCS1 | 284 ± 2 | +68 ± 2 |

Reactions of CCC(C)(F)S[SiH2]C

| product | barrier (kJ/mol) | reaction energy (kJ/mol) |
|---|---|---|
| CCC(C)=S.C[SiH2]F | 131 ± 2 | -30 ± 2 |
| C=C(CC)S[SiH2]C.F | 257 ± 2 | +67 ± 2 |
| C=C(F)CC.C[SiH2]S | 280 ± 2 | +94 ± 2 |
| C[SiH2]SCC(C)(C)F | 368 ± 2 | -8 ± 2 |
| CCC(F)CS[SiH2]C | 372 ± 3 | +11 ± 2 |